[1,3] shift of a group: 6 computed examples (gas phase, electronic energies; closed-shell steps only)

(barrier, reaction energy; kJ/mol)
N#COc1ncon1 | O=C=Nc1ncon1 | 297 ± 2 | -142 ± 2
C[C@@H]1C=N[C@@]1(C)Cl | CC1=N[C@H](Cl)[C@H]1C | 202 ± 2 | -14 ± 2
C[Se](=O)CCF | [CH2-][Se+](C)OCF | 359 ± 2 | 80 ± 2
CC1=C[C@@H]2O[C@H]1[C@H]2C | CC1=C[C@@H](C)[C@H]2O[C@@H]12 | 140 ± 8 | -89 ± 1
CC1=CCC(N)(Cl)O1 | CC(=O)[C@@H]1C[C@@]1(N)Cl | 190 ± 3 | 54 ± 2
CCCOC(O)=S | CCCSC(=O)O | 225 ± 2 | -61 ± 2